Isomers, calculated energies in eV (gas phase, no zero-point energy; best shapes found; ±0.02 eV)

CCC(C)C1=NCCN1  0.00
CCC(C)=C=NCCN  1.40
CCC(C)C#[N+][CH-]CN  2.28

---

C#CC=C=CCl  0.00
C=C=CC#CCl  0.14
C#CC(Cl)C#C  0.31

---

C=C1CCCC=N1  0.00
C1=CCCCN=C1  0.26
[C-]#[N+]CCCC=C  0.96
C1CN=C2CC2C1  1.52

---

C/N=C1/CCC(C)(C)C1O  0.00
C/N=C/CCC(C)(C)C=O  0.34
CN[C@@]12CCC(C)(C)[C@@H]1O2  0.36
C/N=C(\C=O)CCC(C)C  0.50
CN=C=CCC(C)(C)CO  1.08

---

CNSC(=N)C(C)Cl  0.00
CNNC(=S)C(C)Cl  0.16
CN[NH2+]/C([S-])=C(/C)Cl  1.46

---

C=C/C(C)=P\OC=N  0.00
C/C=C1\CP1OC=N  0.46
CC(NC=O)C1=PC1  0.52